Loss of fluoromethane, calculated barrier (gas phase, no zero-point energy; closed-shell steps only; machine-learned potential)

barrier in kcal/mol
COC(C)(F)OC#CSC=O | CC(=O)OC#CSC=O.CF | 76.4 ± 0.8
CC(F)N(C)C#N | C/C=N/C#N.CF | 85.5 ± 0.5
CO/C=C(/N)C(C)F | C/C=C(/N)C=O.CF | 94.6 ± 0.6
C[C@@H](CF)[C@@H](F)COCF | C/C=C(\F)COCF.CF | 96.2 ± 2.1